Calculated start, saddle point and product (electronic energies, gas phase; from a machine-learned potential, ±2 kJ/mol)

CC(F)=C=C(N)Cl → CC#CC(=N)Cl.F (loss of hydrogen fluoride)

Reactant (Å):
C 1.817 0.549 -1.021
C 0.632 0.995 -0.242
F 0.548 2.348 -0.187
C -0.272 0.263 0.349
C -1.081 -0.597 0.911
N -2.172 -1.232 0.332
Cl -0.809 -1.121 2.549
H 1.852 -0.535 -1.061
H 2.726 0.926 -0.554
H 1.769 0.949 -2.033
H -2.926 -1.400 0.979
H -2.483 -0.778 -0.512

Transition state (Å), 126 kJ/mol above it:
C 1.729 0.476 -1.243
C 0.672 0.050 -0.327
F -0.634 1.111 -0.940
C 0.374 -0.715 0.651
C -0.900 -0.772 1.231
N -1.927 -0.123 0.766
Cl -1.179 -1.737 2.630
H 2.618 -0.125 -1.070
H 1.955 1.527 -1.074
H 1.393 0.368 -2.271
H -2.830 -0.200 1.202
H -1.671 0.510 -0.047

Product (Å), at -22 kJ/mol:
C 2.369 0.031 -0.921
C 1.121 -0.177 -0.202
F -2.299 1.739 -1.357
C 0.077 -0.338 0.381
C -1.152 -0.529 1.068
N -2.222 0.060 0.740
Cl -1.065 -1.648 2.405
H 3.119 -0.686 -0.595
H 2.741 1.036 -0.737
H 2.209 -0.087 -1.989
H -3.006 -0.190 1.334
H -2.288 1.157 -0.618

Bond lengths, start to saddle to product (Å; atoms in order): C2-F3 1.36, 1.79, 4.09; N6-H12 1.01, 1.06, 1.75; F3-H12 4.37, 1.49, 0.94


CC1=CNSC1(O)F → Cc1c[nH]sc1=O.F (loss of hydrogen fluoride)

Reactant (Å):
C 1.010 0.377 1.423
C 0.072 0.242 0.271
C -0.848 1.120 -0.134
N -1.707 0.743 -1.184
S -1.329 -0.873 -1.646
C 0.169 -0.957 -0.614
O 0.276 -2.128 0.103
F 1.323 -0.867 -1.400
H 0.835 -0.411 2.153
H 0.881 1.340 1.912
H 2.044 0.293 1.088
H -1.006 2.099 0.292
H -1.641 1.371 -1.976
H 0.546 -2.826 -0.500

Transition state (Å), 84 kJ/mol above it:
C 0.961 0.299 1.437
C -0.021 0.183 0.323
C -0.799 1.166 -0.204
N -1.630 0.767 -1.209
S -1.401 -0.850 -1.603
C -0.165 -1.023 -0.418
O 0.168 -2.246 -0.020
F 1.587 -1.082 -1.359
H 0.765 -0.450 2.203
H 0.917 1.286 1.892
H 1.962 0.127 1.045
H -0.828 2.200 0.100
H -1.958 1.401 -1.918
H 1.064 -2.255 -0.485

Product (Å), at -93 kJ/mol:
C 1.101 0.482 0.908
C -0.098 0.301 0.038
C -1.081 1.205 -0.196
N -2.137 0.773 -0.954
S -1.860 -0.782 -1.570
C -0.333 -0.936 -0.672
O 0.327 -1.965 -0.686
F 2.484 -2.456 0.703
H 1.084 -0.215 1.745
H 1.139 1.497 1.299
H 2.016 0.284 0.353
H -1.115 2.216 0.179
H -2.615 1.423 -1.555
H 1.710 -2.304 0.193

Changing bonds at start, saddle and product (Å; atoms numbered as listed): C6-F8 1.40, 1.99, 3.48; O7-H14 0.96, 1.01, 1.67; F8-H14 2.29, 1.55, 0.94